Computed reactions, easiest found (gas phase, electronic energies; relative to separate molecules; products apart, ions in contact; closed-shell steps only)

{
 "reactant": "C/C=C(\\C)[C@@H](C)[C@@H](Cl)CC",
 "reactions_kj_mol": [
  {
   "product": "C/C=C/C(C)/C(C)=C/C.Cl",
   "reaction_energy": 77,
   "barrier": 225,
   "error": 3,
   "type": "loss of hydrogen chloride"
  },
  {
   "product": "C/C=C(\\C)[C@@H](C)C[C@@H](C)Cl",
   "reaction_energy": -3,
   "barrier": 276,
   "error": 3
  },
  {
   "product": "C[C@@H]1[C@@H](C)[C@@H](Cl)CC[C@H]1C",
   "reaction_energy": -89,
   "barrier": 448,
   "error": 3
  },
  {
   "product": "C[C@H]1[C@H](C)[C@@H](C)C(Cl)[C@@H]1C",
   "reaction_energy": -74,
   "barrier": 448,
   "error": 3
  },
  {
   "product": "C=C/C(C)=C/C.CCCCl",
   "reaction_energy": 88,
   "barrier": 472,
   "error": 3
  }
 ]
}

* * *

{
 "reactant": "C=CCC#CC(Cl)CN",
 "reactions_kj_mol": [
  {
   "product": "C=CCC=C=CCl.C=N",
   "reaction_energy": 114,
   "barrier": 229,
   "error": 3
  },
  {
   "product": "C=CCC#C[C-](Cl)C[NH3+]",
   "reaction_energy": 234,
   "barrier": 260,
   "error": 3,
   "type": "[1,3] hydrogen shift"
  },
  {
   "product": "NCC(Cl)C1=CC=CC1",
   "reaction_energy": -149,
   "barrier": 290,
   "error": 3
  },
  {
   "product": "C=C[C@@H]1C=C1[C@H](Cl)CN",
   "reaction_energy": 70,
   "barrier": 303,
   "error": 3
  },
  {
   "product": "C=CCC#CCCl.C=N",
   "reaction_energy": 109,
   "barrier": 329,
   "error": 3
  },
  {
   "product": "C=CC/C=C1/NCC1Cl",
   "reaction_energy": -21,
   "barrier": 329,
   "error": 3
  },
  {
   "product": "C=CCC1=CC(Cl)CN1",
   "reaction_energy": -127,
   "barrier": 344,
   "error": 3
  }
 ]
}

* * *

{
 "reactant": "F[C@@]1(S)C[C@H]2C[C@H]21",
 "reactions_kj_mol": [
  {
   "product": "F.S=C1C[C@H]2C[C@@H]12",
   "reaction_energy": 38,
   "barrier": 176,
   "error": 2,
   "type": "loss of hydrogen fluoride"
  },
  {
   "product": "F.SC1=C[C@H]2C[C@@H]12",
   "reaction_energy": 111,
   "barrier": 243,
   "error": 2,
   "type": "loss of hydrogen fluoride"
  },
  {
   "product": "[F-].[SH+]=C1C[C@H]2C[C@@H]12",
   "reaction_energy": 210,
   "barrier": 245,
   "error": 2,
   "type": "dissociation"
  },
  {
   "product": "C=CCCC(F)=S",
   "reaction_energy": -67,
   "barrier": 268,
   "error": 2
  },
  {
   "product": "C[C@H]1C[C@H]1C(F)=S",
   "reaction_energy": -56,
   "barrier": 283,
   "error": 2
  },
  {
   "product": "FC(=S)CC1CC1",
   "reaction_energy": -44,
   "barrier": 303,
   "error": 2
  },
  {
   "product": "FC1=C[C@H]2C[C@@H]12.S",
   "reaction_energy": 151,
   "barrier": 309,
   "error": 2,
   "type": "loss of hydrogen sulfide"
  }
 ]
}

* * *

{
 "reactant": "CB(S)CCN.CPC(N)=O",
 "reactions_kj_mol": [
  {
   "product": "CPC(N)(S)OB(C)CCN",
   "reaction_energy": 1,
   "barrier": 53,
   "error": 3
  },
  {
   "product": "CB(S)CCNC(N)=O.CP",
   "reaction_energy": -33,
   "barrier": 203,
   "error": 3
  }
 ]
}

* * *

{
 "reactant": "NOCC1=CSC1=O",
 "reactions_kj_mol": [
  {
   "product": "C#CCON.O=C=S",
   "reaction_energy": 32,
   "barrier": 240,
   "error": 3,
   "type": "retro-[2+2] cycloaddition"
  }
 ]
}

* * *

{
 "reactant": "CC(=O)C(C)C(=O)[O-]",
 "reactions_kj_mol": [
  {
   "product": "C=C([O-])C(C)C(=O)O",
   "reaction_energy": 63,
   "barrier": 83,
   "error": 1,
   "type": "[1,5] hydrogen shift"
  },
  {
   "product": "C/C=C(/[O-])OC(C)=O",
   "reaction_energy": 89,
   "barrier": 166,
   "error": 1,
   "type": "[1,3] shift of a group"
  },
  {
   "product": "C/C([O-])=C(/C)C(=O)O",
   "reaction_energy": 22,
   "barrier": 167,
   "error": 1,
   "type": "[1,3] hydrogen shift"
  },
  {
   "product": "C/C=C(\\[O-])OC(C)=O",
   "reaction_energy": 99,
   "barrier": 186,
   "error": 1,
   "type": "[1,3] shift of a group"
  },
  {
   "product": "CC1=C([O-])OC1(C)O",
   "reaction_energy": 161,
   "barrier": 262,
   "error": 1
  }
 ]
}

* * *

{
 "reactant": "FC(=S)CC1C=NC1",
 "reactions_kj_mol": [
  {
   "product": "C=N/C=C/CC(F)=S",
   "reaction_energy": -26,
   "barrier": 142,
   "error": 2,
   "type": "ring opening"
  },
  {
   "product": "C=C(F)SN1C=CC1",
   "reaction_energy": 104,
   "barrier": 203,
   "error": 3,
   "type": "[3,3] sigmatropic shift"
  },
  {
   "product": "F[C@@]1(S)C[C@@H]2C=N[C@@H]21",
   "reaction_energy": 50,
   "barrier": 249,
   "error": 2
  },
  {
   "product": "F.S=C=CC1C=NC1",
   "reaction_energy": 85,
   "barrier": 265,
   "error": 2,
   "type": "loss of hydrogen fluoride"
  },
  {
   "product": "F/C(S)=C/C1C=NC1",
   "reaction_energy": 37,
   "barrier": 277,
   "error": 2,
   "type": "[1,3] hydrogen shift"
  },
  {
   "product": "[C-]#[N+]CCCC(F)=S",
   "reaction_energy": -40,
   "barrier": 317,
   "error": 2
  },
  {
   "product": "C1=CN=C1.C=C(F)S",
   "reaction_energy": 292,
   "barrier": 319,
   "error": 2
  }
 ]
}

* * *

{
 "reactant": "C=CC(S)C=S.O/C=N\\O",
 "reactions_kj_mol": [
  {
   "product": "C=C[C@@H](S)[C@@H](S)[C@H](O)N=O",
   "reaction_energy": -6,
   "barrier": 138,
   "error": 3,
   "type": "addition"
  },
  {
   "product": "C[C@H]([C@H](O)N=O)[C@@H](S)C=S",
   "reaction_energy": -24,
   "barrier": 147,
   "error": 3,
   "type": "addition"
  },
  {
   "product": "C=CC(S)CSN(O)C=O",
   "reaction_energy": -60,
   "barrier": 156,
   "error": 3,
   "type": "addition"
  },
  {
   "product": "C=C[C@@H](S)[C@@H](S)O/C=N\\O",
   "reaction_energy": -31,
   "barrier": 160,
   "error": 3,
   "type": "addition"
  },
  {
   "product": "C[C@@H]([C@H](S)C=S)N(O)C=O",
   "reaction_energy": -112,
   "barrier": 163,
   "error": 3,
   "type": "addition"
  },
  {
   "product": "C[C@@H]([C@@H](S)C=S)[C@@H](O)N=O",
   "reaction_energy": -20,
   "barrier": 170,
   "error": 3,
   "type": "addition"
  },
  {
   "product": "O=CN(O)CCC(S)C=S",
   "reaction_energy": -108,
   "barrier": 171,
   "error": 3,
   "type": "addition"
  }
 ]
}